Isomers by computed energy, kcal/mol (gas phase, electronic energies; best shapes found; from a machine-learned potential, ±0.6 kcal/mol)

| isomer | energy |
|---|---|
| CCCC1CCNS1 | 0.0 |
| CCCC(=S)CCN | 2.6 |
| C=NSC(C)CCC | 12.1 |
| C=CC(CCC)SN | 12.7 |